Computed barriers for different R in [R]CC(=O)OC(C)=O with hydrogen bromide (electronic energies, gas phase; reactants and products apart; lowest routes found; ±0.7 kcal/mol)

R = mercapto: Br.CC(=O)OC(=O)CS → CC(=O)O.O=C(Br)CS

| R | barrier (kcal/mol) | reaction energy (kcal/mol) |
|---|---|---|
| mercapto | 8.7 | -3.1 |
| bromo | 9.2 | -2.9 |
| 2-furyl | 11.2 | -2.3 |
| methylsulfinyl | 11.8 | -1.5 |
| ethynyl | 11.8 | -2.8 |